Computed reactions, easiest found (gas phase, no zero-point energy; products apart; from a machine-learned potential, ±0.5 kcal/mol)

Reactions of CC(CF)SCO
* C=O.CC(S)CF, Ea = 55 kcal/mol   ΔE = 18 kcal/mol
* CC1COCS1.F, Ea = 65 kcal/mol   ΔE = 2 kcal/mol
* C=CCF.OCS, Ea = 76 kcal/mol   ΔE = 26 kcal/mol
* C=S.CC(O)CF, Ea = 77 kcal/mol   ΔE = 24 kcal/mol
* CCC(F)SCO, Ea = 95 kcal/mol   ΔE = -2 kcal/mol

---

Reactions of C=C(S)O[C@@H]([SiH3])[C@H]([SiH3])[C@@H](O)F
* C=C=S.O[C@@H](F)[C@@H]([SiH3])[C@@H](O)[SiH3], Ea = 39 kcal/mol   ΔE = 17 kcal/mol